Easiest reactions found, calculated (electronic energies, gas phase; relative to separate molecules; machine-learned potential, ±0.7 kcal/mol)

Reactant: CCO.S=C=NCc1ccncc1
Product: CCO/C(S)=N\Cc1ccncc1
Barrier: 34.6 kcal/mol
Reaction energy: -4.0 kcal/mol

Reactant: CCO.S=C=NCc1ccncc1
Product: CCOC1CN=CC=C1CN=C=S
Barrier: 68.3 kcal/mol
Reaction energy: 15.0 kcal/mol

---

Reactant: C=CCCN=C=S.CCO
Product: C=CCCNC(=S)OCC
Barrier: 32.5 kcal/mol
Reaction energy: -20.3 kcal/mol

Reactant: C=CCCN=C=S.CCO
Product: CCOCCCCN=C=S
Barrier: 54.3 kcal/mol
Reaction energy: -16.0 kcal/mol

---

Reactant: CCO.N#CCCN=C=S
Product: CCOC(=S)NCCC#N
Barrier: 31.5 kcal/mol
Reaction energy: -23.4 kcal/mol

Reactant: CCO.N#CCCN=C=S
Product: CCO/C(S)=N\CCC#N
Barrier: 44.6 kcal/mol
Reaction energy: -4.6 kcal/mol

Reactant: CCO.N#CCCN=C=S
Product: CCOS/C=N/CCC#N
Barrier: 73.8 kcal/mol
Reaction energy: 11.0 kcal/mol

Reactant: CCO.N#CCCN=C=S
Product: CC(O)/C(S)=N\CCC#N
Barrier: 83.9 kcal/mol
Reaction energy: -9.3 kcal/mol